Calculated reactions (gas phase, electronic energies; closed-shell steps only)

CC(BN)C/C=N/CS
- C=N/C=C/C(C)BN.S: Ea = 65.1 ± 0.7 kcal/mol
- CC(BN)CCN1CS1: Ea = 66.0 ± 2.1 kcal/mol
- CC(BN)/C=C/NCS: Ea = 70.5 ± 0.6 kcal/mol

BCC1(CCC)CCCS1
- BC/C(=C\CC)CCCS: Ea = 64.6 ± 0.7 kcal/mol
- C[BH2-][S+]1CCC=C1CCC: Ea = 68.4 ± 2.1 kcal/mol
- BC/C(=C\CCS)CCC: Ea = 71.7 ± 0.7 kcal/mol
- C=CC.[BH3-]CC1=[S+]CCC1: Ea = 72.0 ± 0.7 kcal/mol
- B/C=C1\CCCS1.CCC: Ea = 86.5 ± 0.7 kcal/mol

CCOC1(C#CCl)CCCO1
- CC=O.ClC=C=C1CCCO1: Ea = 44.5 ± 0.8 kcal/mol
- CCOC(=C=CCl)CCC=O: Ea = 46.9 ± 0.8 kcal/mol
- CCOC(Cl)=C=C1CCCO1: Ea = 58.5 ± 0.8 kcal/mol
- C=C.OC1(C#CCl)CCCO1: Ea = 71.0 ± 0.8 kcal/mol
- C=CCC(O)(C#CCl)OCC: Ea = 84.0 ± 0.8 kcal/mol